Computed reactions and their energies (gas phase, electronic energies; relative to the pair in contact; products in contact; ±0.04 eV)

C=[O+:4][CH3:5].CC(=O)NC1=C[C:3](=O)[O:2]C1=[O:1] → C=[O:4].CC(=O)N/C(=C/[C:3]#[O+])C([O:1][CH3:5])=[O:2] (exchange): broken O2–C3, O4–C5; formed O1–C5; energy change -0.30 eV

NC1=[CH:3][C:2](=O)[O:1]C1=O.[O-]P(O)(O)=[O:4] → NC(C(=O)[O-:1])=[C:3]=[C:2]=O.O=P(O)(O)[OH:4] (exchange): broken O1–C2, C3–H5; formed H5–O4; energy change 1.35 eV

NC1=C[C:2](=O)[O:1]C1=O.[O-]P(O)(=[O:3])[OH:4] → N/C(=C/[C:2](=O)[O:3]P([O-])(O)=[O:4])C(=O)[OH:1] (two become one): broken O1–C2, O4–H5; formed O1–H5, C2–O3; energy change 0.41 eV